Computed reactions, easiest found (gas phase, electronic energies; products apart; ±0.7 kcal/mol)

C=C(OC)C(O)(S)C(=S)Cl

| product | barrier (kcal/mol) | reaction energy (kcal/mol) |
|---|---|---|
| C=C(OC)C(=S)C(=S)Cl.O | 33.8 | +10.2 |
| CO[C@]1(C)S[C@]1(O)C(=S)Cl | 41.3 | -3.7 |
| C=C(OC)C1(O)SC1=S.Cl | 43.6 | +11.5 |
| C=C(OC)[C@]1(O)S[C@]1(S)Cl | 45.1 | +2.4 |
| C=C(OC)C(=O)C(=S)Cl.S | 47.0 | +10.1 |
| C=C(OC)C(O)=S.S[C]Cl | 57.0 | +51.7 |